Calculated barriers (gas phase, electronic energies; closed-shell steps only; machine-learned potential, ±0.5 kcal/mol)

{
  "reactant": "NC(Cl)CC(=O)O",
  "reactions_kcal_mol": [
    {
      "product": "Cl.N=CCC(=O)O",
      "barrier": 29,
      "type": "loss of hydrogen chloride"
    },
    {
      "product": "Cl.N/C=C\\C(=O)O",
      "barrier": 30,
      "type": "loss of hydrogen chloride"
    },
    {
      "product": "C=C(O)O.N=CCl",
      "barrier": 57
    },
    {
      "product": "OC1(O)CC(Cl)N1",
      "barrier": 65
    }
  ]
}
{
  "reactant": "CCC(Cl)CS",
  "reactions_kcal_mol": [
    {
      "product": "C/C=C/CS.Cl",
      "barrier": 55,
      "type": "loss of hydrogen chloride"
    },
    {
      "product": "CC/C=C/S.Cl",
      "barrier": 57,
      "type": "loss of hydrogen chloride"
    },
    {
      "product": "CC/C=C\\S.Cl",
      "barrier": 58,
      "type": "loss of hydrogen chloride"
    },
    {
      "product": "C/C=C\\CS.Cl",
      "barrier": 58,
      "type": "loss of hydrogen chloride"
    },
    {
      "product": "C=C(Cl)CC.S",
      "barrier": 78,
      "type": "loss of hydrogen sulfide"
    },
    {
      "product": "CC(CS)CCl",
      "barrier": 78
    },
    {
      "product": "C=S.CCCCl",
      "barrier": 88
    },
    {
      "product": "CCCC(S)Cl",
      "barrier": 101
    }
  ]
}
{
  "reactant": "CC(/C(F)=C/O)=C(\\N)O",
  "reactions_kcal_mol": [
    {
      "product": "C/C(C(N)=O)=C(\\F)CO",
      "barrier": 20,
      "type": "[1,5] hydrogen shift"
    },
    {
      "product": "CC(/C(F)=C/O)=C(\\[NH3+])[O-]",
      "barrier": 41,
      "type": "[1,3] hydrogen shift"
    },
    {
      "product": "C[C@]1(C(N)=O)[C@@H](O)[C@@H]1F",
      "barrier": 54
    }
  ]
}